Computed reactant, transition state and product (gas phase, no zero-point energy; machine-learned potential, ±0.7 kcal/mol)

CC(F)(C=C=O)N1CCC1 → CC(=C=C=O)N1CCC1.F (loss of hydrogen fluoride)

Reactant (Å):
C -0.55 0.71 -1.87
C -0.66 0.42 -0.39
F -1.72 -0.53 -0.25
C -1.05 1.60 0.44
C -1.44 2.73 -0.10
O -1.77 3.73 -0.59
N 0.54 -0.14 0.11
C 0.61 -0.62 1.51
C 1.51 -1.77 1.03
C 1.00 -1.46 -0.39
H -1.50 1.08 -2.25
H 0.23 1.43 -2.05
H -0.32 -0.22 -2.39
H -1.05 1.54 1.52
H -0.36 -0.97 1.87
H 1.03 0.10 2.21
H 1.29 -2.76 1.42
H 2.56 -1.54 1.15
H 0.16 -2.10 -0.68
H 1.73 -1.41 -1.19

Transition state (Å), 30.8 kcal/mol above it:
C -0.42 0.75 -1.93
C -0.20 0.75 -0.46
F -1.96 -0.54 1.00
C -0.81 1.72 0.39
C -1.32 2.84 -0.10
O -1.75 3.83 -0.50
N 0.53 -0.17 0.06
C 0.68 -0.60 1.47
C 1.28 -1.93 0.96
C 0.94 -1.49 -0.48
H -1.38 0.26 -2.10
H -0.48 1.77 -2.32
H 0.36 0.21 -2.46
H -1.17 1.37 1.36
H -0.34 -0.69 1.86
H 1.34 0.05 2.04
H 0.75 -2.81 1.29
H 2.35 -2.04 1.13
H 0.07 -1.99 -0.91
H 1.76 -1.43 -1.19

Product (Å), at +3.2 kcal/mol:
C -0.25 0.74 -2.12
C -0.27 0.69 -0.61
F -0.99 1.42 2.96
C -0.81 1.66 0.20
C -1.34 2.79 -0.16
O -1.84 3.83 -0.33
N 0.26 -0.40 -0.08
C 0.38 -0.85 1.31
C 1.04 -2.14 0.79
C 0.85 -1.62 -0.66
H -1.00 0.06 -2.52
H -0.47 1.74 -2.46
H 0.72 0.43 -2.51
H -0.95 1.57 2.02
H -0.58 -0.96 1.80
H 1.00 -0.19 1.91
H 0.49 -3.05 1.01
H 2.08 -2.26 1.07
H 0.15 -2.18 -1.27
H 1.76 -1.43 -1.22

Bond lengths, start to saddle to product (Å; atoms in order): C2–F3 1.43, 2.62, 3.71; C4–H14 1.08, 1.09, 1.82; F3–H14 2.81, 2.10, 0.95